Isomers by computed energy, eV (gas phase, electronic energies; best shapes found; from a machine-learned potential, ±0.03 eV)

C=C/C=N/C(O)=C(\C)S  0.00
C=C/C=N/[C@]1(O)S[C@H]1C  0.23
C=CC/N=C(/O)C(=C)S  0.31